Addition, calculated reaction energy and barrier (electronic energies, gas phase; relative to separate molecules; closed-shell steps only)

(reaction energy, barrier; kcal/mol)
CNCC(=N)F.[O-]C1=CC[S+]=C1>>CN/C=C(/F)NC1SCCC1=O  -39 ± 1  18 ± 1
C/N=C(\O)C=S.CN/N=C(/C)F>>C/[NH+]=N/C(C)(F)N(C)/C(O)=C\[S-]  22 ± 1  27 ± 1
CS/C=C(\C)Br.O=c1o[nH]cc1F>>CSC[C@](C)(Br)[C@@]1(F)C=NOC1=O  -29 ± 1  27 ± 1
ClC1N=N1.SC1C=CCC1>>S[C@H]1CC=C[C@H]1N1N[C@H]1Cl  -15 ± 1  29 ± 1
ClC1=CSC1.NC(C=O)CS>>N[C@H](CS)[C@@H](O)[C@@H]1SC=C1Cl  -19 ± 1  30 ± 1
C/C=C\OC=N.N=C/C=N\O>>C/C=C\O[C@H](N)[C@@H](C=N)N=O  6 ± 1  31 ± 1
C#C/C(O)=C\O.CC(Cl)=C1CC1>>C=C(Cl)C1(C(=C)/C(O)=C\O)CC1  -45 ± 1  32 ± 1
BrC1=CNOC1.C=C(C)C(S)S>>CC(CN1C=C(Br)CO1)C(S)S  -22 ± 1  51 ± 1
C=NCOCCl.FC(CS)CCl>>CN(COCCl)SCC(F)CCl  -9 ± 1  57 ± 2
C=CCSCO.CS/C=C(\C)Cl>>CS/C=C(/Cl)CCCCSCO  -23 ± 1  88 ± 1